Calculated start, saddle point and product (gas phase, electronic energies; machine-learned potential, ±0.5 kcal/mol)

NC1=N[C@H]2C[C@H]2C1 → N=C1C[C@@H]2C[C@@H]2N1 ([1,3] hydrogen shift)

Start (Å)
N 2.2 -1.0 -0.4
C 0.9 -0.5 -0.4
N -0.1 -1.2 -0.6
C -1.3 -0.4 -0.3
C -1.4 -0.0 1.1
C -0.9 0.9 0.1
C 0.6 1.0 -0.0
H 2.3 -1.9 -0.9
H 2.9 -0.3 -0.7
H -2.2 -0.6 -0.9
H -0.8 -0.4 1.9
H -2.4 0.2 1.5
H -1.4 1.8 -0.2
H 1.2 1.2 0.9
H 1.0 1.6 -0.8

Saddle point (Å), 52 kcal/mol above the start
N 2.2 -1.0 -0.3
C 1.1 -0.3 -0.4
N 0.1 -1.1 -0.7
C -1.2 -0.5 -0.3
C -1.3 -0.1 1.1
C -0.8 0.9 0.1
C 0.7 1.1 -0.1
H 1.1 -1.9 -0.6
H 3.1 -0.7 -0.5
H -2.1 -0.7 -0.9
H -0.5 -0.5 1.8
H -2.2 0.1 1.5
H -1.5 1.7 -0.1
H 1.2 1.5 0.7
H 0.9 1.8 -1.0

Product (Å), 2 kcal/mol from the start
N 2.4 -0.9 -0.4
C 1.2 -0.4 -0.4
N 0.1 -1.1 -0.8
C -1.1 -0.5 -0.3
C -1.2 -0.1 1.1
C -0.8 0.9 0.1
C 0.7 1.0 -0.2
H 0.2 -2.1 -0.7
H 3.0 -0.1 -0.2
H -2.0 -0.8 -0.9
H -0.5 -0.5 1.8
H -2.2 0.0 1.5
H -1.4 1.7 -0.2
H 1.2 1.5 0.7
H 0.9 1.7 -1.0

Changing bonds at start, saddle and product (Å; atoms numbered as listed): N1-H8 1.01, 1.39, 2.52; N3-H8 2.50, 1.34, 1.01